Calculated reactions, lowest barriers found (gas phase, electronic energies; products apart)

C=C=C[C@H]1[C@@H](O)[C@@]1(N)Cl
  C=C=C/C=C(/N)C=O.Cl   energy change -9.1 ± 0.6 kcal/mol, Ea = 23.8 ± 0.7 kcal/mol  (loss of hydrogen chloride)
  C=C=C/C=C(\N)C=O.Cl   energy change -12.8 ± 0.6 kcal/mol, Ea = 33.2 ± 0.6 kcal/mol  (loss of hydrogen chloride)
  C=C/C=C/C(N)(Cl)C=O   energy change -31.0 ± 0.6 kcal/mol, Ea = 36.0 ± 0.6 kcal/mol
  CC1=C[C@H]2[C@@H](O1)[C@@]2(N)Cl   energy change -28.7 ± 0.6 kcal/mol, Ea = 63.2 ± 0.7 kcal/mol
  C#C/C=C/[C@@H](O)[C@@H](N)Cl   energy change -12.8 ± 0.6 kcal/mol, Ea = 70.8 ± 0.7 kcal/mol
  C#C/C=C/C(N)(Cl)CO   energy change -12.5 ± 0.6 kcal/mol, Ea = 71.0 ± 0.7 kcal/mol
  C=C1C[C@H]2[C@@H](O1)[C@@]2(N)Cl   energy change -24.8 ± 0.7 kcal/mol, Ea = 71.8 ± 0.7 kcal/mol

OC(Cl)C(=S)CS
  Cl.O=CC(=S)CS   energy change 12.6 ± 0.5 kcal/mol, Ea = 40.8 ± 0.5 kcal/mol  (loss of hydrogen chloride)
  O[C@H](Cl)[C@@]1(S)CS1   energy change 0.1 ± 0.5 kcal/mol, Ea = 40.8 ± 0.5 kcal/mol
  O=CCl.S[C]CS   energy change 60.9 ± 0.5 kcal/mol, Ea = 58.4 ± 0.5 kcal/mol
  OC(Cl)/C(S)=C\S   energy change 3.3 ± 0.5 kcal/mol, Ea = 58.9 ± 0.5 kcal/mol  ([1,3] hydrogen shift)
  O/C(Cl)=C(/S)CS   energy change 4.4 ± 0.5 kcal/mol, Ea = 70.0 ± 0.5 kcal/mol  ([1,3] hydrogen shift)
  O[C@H](Cl)[C@H]1CSS1   energy change -1.8 ± 0.5 kcal/mol, Ea = 81.7 ± 2.1 kcal/mol

CCOC1CS1
  CCOCC=S   energy change 5.7 ± 0.4 kcal/mol, Ea = 50.4 ± 0.4 kcal/mol
  C=C(S)OCC   energy change 0.5 ± 0.4 kcal/mol, Ea = 61.4 ± 2.0 kcal/mol
  CCSCC=O   energy change -13.8 ± 0.4 kcal/mol, Ea = 65.0 ± 0.5 kcal/mol

C/C=C(\N)C1(N=O)CO1
  C/C=C(\N)C#[N+][O-].C=O   energy change 1.1 ± 0.6 kcal/mol, Ea = 29.0 ± 2.1 kcal/mol  (retro-[2+1] cycloaddition)
  C/C=C(\N)C(=O)CN=O   energy change -26.4 ± 0.6 kcal/mol, Ea = 46.5 ± 2.1 kcal/mol
  C=C/C(N)=C(\CO)N=O   energy change -21.7 ± 0.6 kcal/mol, Ea = 53.6 ± 2.1 kcal/mol
  C/C=C(\[NH-])C1([NH+]=O)CO1   energy change 26.2 ± 2.1 kcal/mol, Ea = 57.6 ± 2.1 kcal/mol  ([1,4] hydrogen shift)
  C[C@H]1C(=[NH2+])[C@]1(C[O-])N=O   energy change 59.7 ± 0.7 kcal/mol, Ea = 61.3 ± 0.7 kcal/mol